Calculated relative energies of isomers, kcal/mol (electronic energies, gas phase; best shapes found; machine-learned potential)

| isomer | energy |
|---|---|
| N/C(C=O)=C/C(=O)F | 0.0 |
| NC1=C(C(=O)F)C1O | 40.0 ± 0.6 |
| NC(=C=C(O)F)C=O | 42.3 ± 0.6 |
| [NH3+]C(=C=C([O-])F)C=O | 52.1 ± 0.6 |
| N=C1/C(=C(\O)F)C1O | 67.3 ± 0.6 |

| isomer | energy |
|---|---|
| CC(=O)NC(Br)CO | 0.0 |
| C[C@@]1(O)N[C@@H](Br)CO1 | 10.9 ± 0.6 |
| CC(=N)OC(Br)CO | 20.5 ± 0.6 |
| C=C(O)NC(Br)CO | 22.9 ± 0.6 |
| C/C(O)=[NH+]/[C-](Br)CO | 55.4 ± 0.6 |

| isomer | energy |
|---|---|
| C[C@@H]1C/C(=C/N)S[C@@H]1N | 0.0 |
| CC(C/C=C/N)C(N)=S | 1.5 ± 0.6 |
| CCC/C(=C/N)SC=N | 12.6 ± 0.6 |
| CC(C=N)C/C(S)=C/N | 14.6 ± 0.6 |
| CC(C=N)CC(=S)CN | 15.9 ± 0.7 |
| CC(N)C(=S)C/C=C/N | 18.0 ± 0.6 |
| C[C@H](C=C=CN)[C@@H](N)S | 36.6 ± 0.6 |

| isomer | energy |
|---|---|
| O=C=C1C=C([SiH3])OP1F | 0.0 |
| O=C1OC([SiH3])=C/C1=P/F | 11.1 ± 0.6 |
| O=C1OC([SiH3])=C2C1P2F | 36.9 ± 0.6 |
| O=C=C1C(C(=O)[SiH3])P1F | 37.1 ± 0.6 |
| O=C1OC([SiH3])C2=P(F)=C12 | 41.3 ± 0.6 |
| O=C=C1/C(=C(/O)[SiH3])P1F | 47.8 ± 0.6 |
| O=C=C=CP(F)C(=O)[SiH3] | 57.2 ± 0.6 |
| O=C=C1C(C(O)=[SiH2])P1F | 65.0 ± 0.6 |

| isomer | energy |
|---|---|
| C[C@]12C[C@@]1(N)[C@@](F)(Cl)[C@@H]2Cl | 0.0 |
| C[C@@H]1[C@H]2[C@H](Cl)[C@](F)(Cl)[C@]21N | 3.3 ± 0.7 |
| CC1=C[C@@]1(N)[C@@](F)(Cl)CCl | 17.8 ± 0.7 |
| CC1=CC1(N)CC(F)(Cl)Cl | 24.1 ± 0.7 |

| isomer | energy |
|---|---|
| CC#CC(=P)CC | 0.0 |
| CC#C/C(P)=C/C | 2.1 ± 0.5 |
| C/C=C1\P\C1=C\C | 3.6 ± 0.5 |

| isomer | energy |
|---|---|
| CN1N=C[C@@H](N)[C@H]1F | 0.0 |
| CN1N[C@H]2N[C@H]2[C@H]1F | 30.2 ± 0.6 |
| C[NH+]1[N-]C=C(N)C1F | 36.0 ± 0.6 |
| CN1N[C][C@@H](N)[C@H]1F | 39.0 ± 0.6 |
| CN1[N-]CC(=[NH2+])C1F | 47.4 ± 2.1 |

| isomer | energy |
|---|---|
| C=C1CCCC1(Br)CC | 0.0 |
| C#CC(C)(CBr)CCC | 30.2 ± 0.6 |
| C#CC(Br)(CC)CCC | 31.5 ± 0.6 |
| CC[C@@]12C[C@@H](C)C[C-]1[Br+]2 | 62.7 ± 0.6 |

| isomer | energy |
|---|---|
| C=C(C(C)=O)C(C)=O | 0.0 |
| C=C(O)C(=C)C(C)=O | 8.4 ± 0.3 |
| C=C=C(C)OC(C)=O | 18.8 ± 0.3 |
| CC(=O)C1=C(C)OC1 | 18.9 ± 0.3 |
| C=C1OC(C)(O)C1=C | 24.2 ± 0.3 |
| CC(=O)C1=CC1(C)O | 41.9 ± 0.3 |

| isomer | energy |
|---|---|
| C#CCC(O)=C=N | 0.0 |
| C=C1CC1=C=NO | 39.5 ± 0.5 |
| C#C/C=C\[C]NO | 45.6 ± 0.5 |
| C#CCC#CNO | 46.4 ± 0.5 |